Loss of carbon dioxide: 4 computed examples (gas phase, electronic energies; products apart, ions in contact; closed-shell steps only; machine-learned potential)

barrier, reaction energy in kJ/mol
- CC1(F)CNOC(=O)O1 → C[C@@]1(F)O[C@@H]1N.O=C=O: 259 ± 3, -120 ± 3
- CC(=[OH+])OCC(=O)O → COC(C)=[OH+].O=C=O: 351 ± 1, -43 ± 1
- CC(SN)C(=O)O → CCSN.O=C=O: 308 ± 2, -20 ± 2
- C[C@H](F)[C@@H](C)OC(=O)C(=O)Br → C[C@H](F)[C@@H](C)C(=O)Br.O=C=O: 336 ± 3, -105 ± 3